Loss of acetic acid: 9 computed examples (gas phase, no zero-point energy; closed-shell steps only; from a machine-learned potential, ±3 kJ/mol)

(barrier; kJ/mol)
C#CCCC(Cl)OC(C)=O>>C#CC/C=C\Cl.CC(=O)O  239
CC(=O)OCCC(Cl)CC#N>>C=CC(Cl)CC#N.CC(=O)O  220
CC(=O)OCCC([SiH3])Cl>>C=CC([SiH3])Cl.CC(=O)O  227
CC(=O)OC(Cl)CCC(F)F>>CC(=O)O.FC(F)C/C=C\Cl  231
CC(=O)CCC(Cl)OC(C)=O>>CC(=O)C/C=C\Cl.CC(=O)O  316
CC(=O)OC(Cl)CCc1ccncc1>>CC(=O)O.Cl/C=C\Cc1ccncc1  232
CCC(Cl)OC(C)=O>>C/C=C/Cl.CC(=O)O  299
CCC(Cl)OC(C)=O>>C/C=C\Cl.CC(=O)O  234
CC(=O)OCCC(Cl)B(O)O>>C=CC(Cl)B(O)O.CC(=O)O  225